Isomers, calculated energies in kcal/mol (gas phase, electronic energies; best shapes found; machine-learned potential)

| isomer | energy |
|---|---|
| C[C@]1(NS)OCN[C@@H]1CS | 0 |
| C[C@](NS)(OCN)[C@H]1CS1 | 12 ± 1 |
| C=C(S)C(C)(NS)OCN | 14 ± 1 |

| isomer | energy |
|---|---|
| O=CC1=CC/C1=C/Br | 0 |
| C=C(C=C=C=O)CBr | 1 ± 1 |
| C=CC(=C=C=O)CBr | 2 ± 1 |
| O=C=CC1C/C1=C\Br | 10 ± 1 |
| O=C=C1[C@H]2C[C@@]12CBr | 29 ± 1 |
| OC#CC1C/C1=C\Br | 41 ± 1 |

| isomer | energy |
|---|---|
| [BH2-]=CC1=C(F)C(NCC)[NH+]=[PH2]1 | 0 |
| BC=C=C(F)C(NP)NCC | 9 ± 1 |
| CCNC(NP)/C(F)=C1\BC1 | 11 ± 1 |
| [BH2-]=C/C=C(\F)C(NCC)[NH+]=P | 14 ± 2 |

| isomer | energy |
|---|---|
| C#C/C=C1/OCC1O | 0 |
| C#CC#CC(O)CO | 6 ± 1 |
| C=C=C=C=C(O)CO | 9 ± 1 |
| C#C/C=C1/OC1CO | 13 ± 1 |
| C=C=C=C1OC1CO | 23 ± 1 |
| C=C=C=C1[C@H](O)[C@@H]1O | 24 ± 1 |

| isomer | energy |
|---|---|
| C=C[C@H]1C(=O)NC(=O)[C@@H]1CCO | 0 |
| C=C[C@H]1C(O)=NC(=O)[C@@H]1CCO | 17 ± 1 |
| C=CC(C(N)=O)C(=C=O)CCO | 35 ± 1 |
| O=C1N=C2OCC[C@@H]1[C@H]2CCO | 58 ± 1 |

| isomer | energy |
|---|---|
| CC(=O)[C@H]1C(=O)NC(=O)[C@@H]1c1cccs1 | 0 |
| O=CC[C@H]1C(=O)NC(=O)[C@@H]1c1cccs1 | 5 ± 1 |
| O=C1NC(=O)[C@H](c2cccs2)[C@H]1[C@@H]1CO1 | 29 ± 1 |

| isomer | energy |
|---|---|
| CS(=O)C1C(=O)NC(=O)C1CCO | 0 |
| CS(=O)CC1CCOC(=O)NC1=O | 5 ± 1 |
| CS(=O)C1C(=O)NC2(O)OCCC12 | 6 ± 1 |
| CS(=O)C1CCCOC(=O)NC1=O | 11 ± 1 |
| [CH2-][S+](O)C1C(=O)NC(=O)C1CCO | 30 ± 1 |
| C[S+](O)C1C(=O)N=C([O-])C1CCO | 34 ± 1 |
| C[S+](O)/C=C(\[O-])NC(=O)/C=C/CO | 49 ± 1 |

| isomer | energy |
|---|---|
| CC(=O)C(=S)N(C)C(C)=O | 0 |
| C=C1OC(C)(O)N(C)C1=S | 1 ± 1 |
| C=C1OC(C)(O)C(=S)N1C | 4 ± 1 |
| C=C(O)C(=S)N(C)C(C)=O | 10 ± 1 |
| CN1[C][C@]2(C)O[C@@]1(C)OS2 | 57 ± 1 |

| isomer | energy |
|---|---|
| N#CS[C@H]1C(=O)CC[C@@H]1O | 0 |
| OC1C=C(ON=C=S)CC1 | 55 ± 1 |
| CC/C(=C\C=O)ON=C=S | 58 ± 1 |

| isomer | energy |
|---|---|
| COC(=O)[C@H]1C(=O)NC(=O)[C@H]1Br | 0 |
| COC(=O)C1=C(O)NC(=O)C1Br | 3 ± 1 |
| COC(=O)CC(Br)C(=O)N=C=O | 12 ± 1 |
| COC(=O)[C@H]1C(O)=NC(=O)[C@H]1Br | 15 ± 1 |
| COC(=O)[C@H]1C(=O)N=C(O)[C@H]1Br | 15 ± 1 |
| COC(=O)C1C(=O)NC(O)=C1Br | 19 ± 1 |